Computed reactions, easiest found (gas phase, no zero-point energy; closed-shell steps only; machine-learned potential, ±0.7 kcal/mol)

{
  "reactant": "NC/[NH+]=C\\Cc1cccs1",
  "reactions_kcal_mol": [
    {
      "product": "NC[NH2+][C@@H]1C=C2SC=C[C@@H]21",
      "barrier": 83.8,
      "reaction_energy": 40.1
    }
  ]
}